Calculated reactions (gas phase, no zero-point energy; ±0.5 kcal/mol)

From NP1OCC=C1S
  [NH2+]=[PH]1OCC=C1[S-]   barrier 38.9 kcal/mol
  N.Sc1ccop1   barrier 54.6 kcal/mol
  N=P/C(S)=C\CO   barrier 55.2 kcal/mol
  [NH2+]=P1=C([S-])CCO1   barrier 59.1 kcal/mol
  SC12CCOP1N2   barrier 63.8 kcal/mol
  NC1COP=C1S   barrier 65.4 kcal/mol
  [H][H].[NH2+]=P1=C([S-])C=CO1   barrier 77.3 kcal/mol